Easiest reactions found, calculated (gas phase, no zero-point energy; products apart; closed-shell steps only; machine-learned potential)

reaction, barrier, reaction energy (kJ/mol)
CN(C)C(=N)CO>>CNC.N#CCO  251 ± 2  80 ± 2
CN(C)C(=N)CO>>CNC.N=C1CO1  263 ± 2  195 ± 2
CN(C)C(=N)CO>>CN(C)/C(N)=C\O  324 ± 2  49 ± 2
CN(C)C(=N)CO>>C/N=C(\CO)NC  330 ± 2  11 ± 2
CN(C)C(=N)CO>>C=O.CN(C)C=N  420 ± 2  90 ± 2
CC1=C(C)[C@@](O)(F)[C@@H](N)O1>>CC1=C(C)C(=O)C(N)O1.F  124 ± 3  16 ± 3
CC1=C(C)[C@@](O)(F)[C@@H](N)O1>>CC(=O)[C@]1(C)[C@H](N)[C@]1(O)F  211 ± 3  99 ± 3
CC1=C(C)[C@@](O)(F)[C@@H](N)O1>>CC(=O)[C@@H](C)[C@]1(F)O[C@H]1N  249 ± 3  70 ± 3
CC1=C(C)[C@@](O)(F)[C@@H](N)O1>>C/C(OCN)=C(\C)C(=O)F  366 ± 3  32 ± 3
C=C1OCCCC1=O>>C1COC2=C(C1)OC2  258 ± 1  155 ± 1
C=C1OCCCC1=O>>C=CCC(=O)C(C)=O  269 ± 1  2 ± 1
C=C1OCCCC1=O>>C=CCC(=O)C(=C)O  321 ± 1  21 ± 1
C=C1OCCCC1=O>>C=COC(=C)C(=C)O  323 ± 1  110 ± 1
C=C1OCCCC1=O>>C=C1CCCC(=O)O1  325 ± 9  -67 ± 1
C=C1OCCCC1=O>>C=C=C(O)CCC=O  329 ± 1  111 ± 1
C=C1OCCCC1=O>>C#CC(=O)CCCO  334 ± 1  123 ± 1
C=C1OCCCC1=O>>C=C1OC[C@@H]2C[C@]12O  417 ± 8  79 ± 1
C=C(S)COC(C)C(C)C>>CC(=S)COC(C)C(C)C  241 ± 3  -13 ± 3
C=C(S)COC(C)C(C)C>>C=C=S.COC(C)C(C)C  368 ± 3  112 ± 3
C/C(N=C=O)=C(\C)NC=S>>CC1=C(C)NC(=O)SC=N1  228 ± 3  11 ± 3
C/C(N=C=O)=C(\C)NC=S>>CC(=N/C=O)/C(C)=N/C=S  249 ± 3  111 ± 3
C/C(N=C=O)=C(\C)NC=S>>CC1=NC(=O)[C@@H]2N[C@@]1(C)S2  264 ± 9  93 ± 3
C/C(N=C=O)=C(\C)NC=S>>CC(=N)/C(C)=N\C(=O)C=S  270 ± 9  107 ± 3
C/C(N=C=O)=C(\C)NC=S>>CC1=NC(=O)N(C=S)C1C  271 ± 3  -55 ± 3
C/C(N=C=O)=C(\C)NC=S>>Cc1nc(O)n(C=S)c1C  292 ± 3  -19 ± 3
C/C(N=C=O)=C(\C)NC=S>>C=C1NCSC1(C)N=C=O  321 ± 3  30 ± 3
NSN1NC1(O)Br>>N=C(O)N(Br)SN  61 ± 9  -120 ± 2
NSN1NC1(O)Br>>[NH-]/C(O)=N\[S+](N)Br  63 ± 2  -158 ± 2
NSN1NC1(O)Br>>NSNNC(=O)Br  169 ± 2  -160 ± 2
NSN1NC1(O)Br>>NSN(N)C(=O)Br  187 ± 2  -141 ± 2